Isomers by computed energy, kcal/mol (gas phase, no zero-point energy; best shapes found; from a machine-learned potential, ±0.4 kcal/mol)

isomer,energy
CC/C=C/C(=O)/C=C\O,0.0
C/C=C/CC(=O)/C=C\O,2.1
C=CCCC(=O)/C=C\O,3.9
O=C(/C=C\O)CC1CC1,10.0
O=C/C=C(\O)CC1CC1,10.1

---

isomer,energy
C#C/N=C(/CC)NN,0.0
C=C=N/C(CC)=[NH+]\[NH-],9.2
C=C=NC1(NN)CC1,9.4